Lowest calculated barriers found (gas phase, electronic energies; relative to separate molecules)

reaction, barrier, reaction energy (kJ/mol)
Cl.N=C=NCF>>N/C(Cl)=N/CF,65 ± 2,-75 ± 2
Cl.N=C=NCF>>N=C(Cl)NCF,80 ± 2,-86 ± 2
COc1ccc(CN=C=N)cc1.Cl>>COc1ccc(CNC(=N)Cl)cc1,59 ± 4,-82 ± 4
COc1ccc(CN=C=N)cc1.Cl>>COC1=C[C@@H](Cl)[C@H](CN=C=N)C=C1,160 ± 4,53 ± 4
Cl.N=C=NCc1ccco1>>N/C(Cl)=N/Cc1ccco1,46 ± 3,-77 ± 3
Cl.N=C=NCc1ccco1>>N=C=NC[C@@H]1C=C[C@@H](Cl)O1,128 ± 3,-6 ± 3
Cl.N=C=NCc1ccco1>>N=C=NCC1=CCC(Cl)O1,156 ± 3,-14 ± 3
CN=C=N.Cl>>C/N=C(/N)Cl,40 ± 1,-79 ± 2
CN=C=N.Cl>>CNC(=N)Cl,62 ± 1,-82 ± 2
COCCN=C=N.Cl>>COCC/N=C(/N)Cl,28 ± 2,-74 ± 2
COCCN=C=N.Cl>>COCCNC(=N)Cl,67 ± 2,-77 ± 2
C#N.C[Si](C)(C)CN=C=N>>C[Si](C)(C)CN(C#N)C=N,124 ± 3,-74 ± 3
C#N.C[Si](C)(C)CN=C=N>>C[Si](C)(C)/C=N\C(=N)C=N,158 ± 3,-20 ± 3
C#N.C[Si](C)(C)CN=C=N>>C=NC(=N)/N=C\[Si](C)(C)C,170 ± 3,-6 ± 3
C#N.C[Si](C)(C)CN=C=N>>C=NN(C#N)C[Si](C)(C)C,209 ± 3,47 ± 3